Calculated reaction path (gas phase, electronic energies; machine-learned potential, ±3 kJ/mol)

CC/C(C)=C\SC(C)Cl → C=CCl.CCC(C)C=S

Reactant (Å):
C 0.7 -2.0 -2.0
C 1.1 -1.2 -0.8
C -0.1 -1.0 0.1
C -0.5 -2.1 1.1
C -0.8 0.1 0.1
S -0.6 1.4 -1.0
C -0.7 2.8 0.1
C 0.3 2.8 1.2
Cl -2.4 3.0 0.8
H 0.2 -2.9 -1.8
H -0.0 -1.3 -2.6
H 1.6 -2.2 -2.7
H 1.5 -0.3 -1.0
H 1.8 -1.8 -0.2
H 0.4 -2.3 1.8
H -1.4 -1.9 1.6
H -0.6 -3.1 0.5
H -1.7 0.2 0.8
H -0.6 3.7 -0.5
H 1.3 2.8 0.8
H 0.2 2.0 1.8
H 0.2 3.7 1.8

Transition state (Å), 220 kJ/mol above it:
C 0.9 -1.8 -1.7
C 1.0 -0.6 -0.7
C -0.3 -0.5 0.1
C -0.5 -1.6 1.2
C -1.4 0.1 -0.5
S -1.3 1.4 -1.5
C -0.5 2.8 0.4
C 0.4 2.0 1.1
Cl -1.9 3.2 1.2
H 0.7 -2.7 -1.3
H 0.1 -1.5 -2.4
H 1.9 -1.9 -2.3
H 1.2 0.3 -1.2
H 1.8 -0.8 0.0
H 0.3 -1.5 1.9
H -1.4 -1.4 1.7
H -0.5 -2.6 0.7
H -2.4 -0.1 0.0
H -0.2 3.4 -0.4
H 1.4 1.9 0.7
H 0.0 0.6 0.8
H 0.3 1.8 2.1

Product (Å), at 106 kJ/mol:
C 0.9 -1.7 -1.6
C 0.8 -0.7 -0.5
C -0.5 -0.5 0.2
C -1.0 -1.8 0.8
C -1.6 0.1 -0.7
S -1.4 0.9 -2.1
C 0.2 2.9 0.7
C 1.3 2.8 1.3
Cl -1.3 3.0 1.6
H 0.8 -2.7 -1.1
H 0.1 -1.6 -2.3
H 1.9 -1.7 -2.1
H 1.1 0.3 -1.0
H 1.6 -0.8 0.3
H -0.3 -2.3 1.4
H -1.9 -1.7 1.4
H -1.3 -2.6 -0.0
H -2.6 0.0 -0.2
H 0.0 3.0 -0.3
H 2.2 2.7 0.8
H -0.4 0.2 1.0
H 1.4 2.7 2.4

Bond lengths, start to saddle to product (Å; atoms in order): S6-C7 1.80, 2.50, 3.80; C8-H21 1.09, 1.40, 3.11; C3-H21 3.43, 1.35, 1.10